Computed activation energies (gas phase, no zero-point energy; relative to separate molecules; closed-shell steps only; from a machine-learned potential, ±0.7 kcal/mol)

Reactions of C=C(C)/C=C/C(C)=O.C=CC(=C)C
1. C=C(C)[C@H]1CC(C)=CC[C@@H]1C(C)=O; Ea = 21.7 kcal/mol
2. C=C(C)[C@H]1CC(C)=C[C@@H](C(C)=O)C1; Ea = 21.7 kcal/mol

Reactions of C=CC(=O)CS.C=[N+](C)[O-]
1. C=CC(=O)CSCN(C)O; Ea = 4.3 kcal/mol
2. CN1COC(CS)=CCO1; Ea = 14.8 kcal/mol
3. C=CC(=O)CSO.C=NC; Ea = 39.7 kcal/mol
4. C=CC(=O)C[SH]=O.C=NC; Ea = 49.0 kcal/mol
5. C=CC1(CS)OO1.C=NC; Ea = 54.3 kcal/mol

Reactions of C=CC(=O)CCF.COO
1. COOC(C)C(=O)CCF; Ea = 43.6 kcal/mol

Reactions of CC(=O)/C=C/N.Cl
1. CC(O)(Cl)/C=C/N; Ea = 17.1 kcal/mol
2. CC(=O)CC(N)Cl; Ea = 17.3 kcal/mol

Reactions of C=CC(=C)OC.C=CC(=O)CC(F)F
1. COC1=CCC(C(=O)CC(F)F)CC1; Ea = 15.7 kcal/mol

Reactions of C=CC(=O)CC1CCC1.CC(=O)O
1. CC(=O)OCCC(=O)CC1CCC1; Ea = 54.3 kcal/mol

Reactions of C=C1O[C@H](C)[C@@](N)(O)[C@H]1CC
1. C=C1O[C@H](C)C(=O)[C@H]1CC.N; Ea = 40.4 kcal/mol
2. C=C[C@@](N)(O)[C@@H](CC)C(C)=O; Ea = 55.1 kcal/mol
3. C=C1O[C@H](C)C(=N)[C@H]1CC.O; Ea = 57.6 kcal/mol
4. CC/C=C(/C)OC(C)C(=N)O; Ea = 64.6 kcal/mol
5. C=C[C@@](N)(O)[C@@H](CC)C(=C)O; Ea = 69.2 kcal/mol
6. C=C1OC(C)C(O)=C1CC.N; Ea = 71.8 kcal/mol
7. C=C(OCC)C(CC)C(=N)O; Ea = 94.4 kcal/mol

Reactions of C=CC(=O)CCOC.c1ccoc1
1. COCC/C(O)=C/Cc1ccoc1; Ea = 38.1 kcal/mol
2. COCCC(=O)CCc1ccoc1; Ea = 84.6 kcal/mol